Easiest reactions found, calculated (gas phase, electronic energies; products apart; closed-shell steps only)

**C/C=C(\O)C1=C(C)C1**
- C=C1C/C1=C(\O)CC: energy change -0.03 ± 0.01 eV; activation energy 1.94 ± 0.01 eV
- C/C=C1\OC1=C(C)C: energy change 0.06 ± 0.01 eV; activation energy 2.20 ± 0.01 eV
- C=CC(=C)/C(O)=C/C: energy change -1.11 ± 0.01 eV; activation energy 3.01 ± 0.01 eV
- CC/C(O)=C1C=C/1C: energy change 0.55 ± 0.01 eV; activation energy 3.69 ± 0.02 eV

**C=C1CC(ON=O)O1**
- C=C(CC=O)ON=O: energy change -0.40 ± 0.02 eV; activation energy 1.10 ± 0.02 eV
- O=CCC(=O)CN=O: energy change -1.09 ± 0.02 eV; activation energy 1.22 ± 0.03 eV
- C=C(CN=O)OC=O: energy change -0.95 ± 0.02 eV; activation energy 1.97 ± 0.03 eV

**CCC(=O)C1([SiH3])NO1**
- CCC(=O)C(=O)N[SiH3]: energy change -3.76 ± 0.02 eV; activation energy 1.53 ± 0.09 eV
- CCC(=O)C(=N)O[SiH3]: energy change -3.52 ± 0.02 eV; activation energy 1.59 ± 0.09 eV
- CCC(=O)C(=O)[SiH2]N: energy change -3.16 ± 0.02 eV; activation energy 2.34 ± 0.02 eV

**N=C1CNC[C@H](O)[C@@H]1F**
- N/C(=C\F)CNCC=O: energy change 0.68 ± 0.03 eV; activation energy 1.90 ± 0.03 eV
- N=C1C[NH2+]C[C-](O)C1F: energy change 3.02 ± 0.03 eV; activation energy 3.26 ± 0.03 eV
- C=C(N)[C@@H](F)[C@@H](O)C=N: energy change 0.57 ± 0.03 eV; activation energy 3.37 ± 0.03 eV
- N#CCNCC(O)CF: energy change 0.31 ± 0.03 eV; activation energy 4.58 ± 0.03 eV
- CNC[C@H](O)[C@H](F)C#N: energy change 0.41 ± 0.03 eV; activation energy 4.60 ± 0.03 eV

**CC(=[OH+])/C=C\OC(C)(C)C**
- C=C(O)C/C=[O+]/C(C)(C)C: energy change 1.03 ± 0.02 eV; activation energy 3.02 ± 0.02 eV

**C[BH-](C)[SH+]C[Si](C)(C)C**
- CB(C)SC[Si](C)(C)C.[H][H]: energy change -0.36 ± 0.03 eV; activation energy 0.93 ± 0.03 eV
- CB(C)C[Si](C)(C)C.S: energy change -0.34 ± 0.03 eV; activation energy 2.79 ± 0.03 eV
- CB(C)S.C[Si](C)(C)C: energy change -1.07 ± 0.03 eV; activation energy 2.84 ± 0.03 eV
- CB(C)[SH+][CH-][Si](C)(C)C.[H][H]: energy change 2.39 ± 0.03 eV; activation energy 2.95 ± 0.03 eV

**C/C=C/C#CC(C)(C)S**
- CC(C)=C=C=CC(C)S: energy change 0.30 ± 0.03 eV; activation energy 2.53 ± 0.03 eV
- C=CC=C=CC(C)(C)S: energy change 0.00 ± 0.03 eV; activation energy 3.51 ± 0.03 eV
- C#C/C=C/C.C=C(C)S: energy change 1.11 ± 0.03 eV; activation energy 4.18 ± 0.03 eV

**CC[C@H](F)[Si@](O)(CC)CN**
- C/C=C/[Si](O)(CC)CN.F: energy change 0.26 ± 0.03 eV; activation energy 2.22 ± 0.03 eV